Easiest computed reactions found for C=C(C)P(C)C, by partner (gas phase, no zero-point energy; relative to separate molecules; closed-shell steps only; machine-learned potential)

| partner | products | barrier (kcal/mol) | reaction energy (kcal/mol) |
|---|---|---|---|
| 2-methoxybutadiene | COC1=CCC(C)(P(C)C)CC1 | 30.7 ± 2.2 | -41.2 ± 0.8 |
| hydroxylamine | CP(C)C(C)(C)ON | 42.9 ± 0.6 | -15.5 ± 0.6 |
| hydroxyborane | CC(CBO)P(C)C | 13.7 ± 0.6 | -32.5 ± 0.6 |
| methyl azide | CN1CC(C)(P(C)C)N=N1 | 18.4 ± 0.7 | -28.9 ± 0.7 |
| dimethylamine | CN(C)C(C)(C)P(C)C | 50.9 ± 0.7 | -15.6 ± 0.6 |
| dimethylborane | CB(C)CC(C)P(C)C | 1.2 ± 0.6 | -31.0 ± 0.6 |